Calculated barriers (gas phase, no zero-point energy; relative to separate molecules)

reactant: O=[C:1]1[CH2:2]C2=[C:3]1[S:4]2
product: O=[C:1]=[C:3]1C(=[S:4])[CH2:2]1
bonds: broken C1–C2, C3–S4; formed C2–C3
barrier: 5.5 ± 2.1 kcal/mol


reactant: C/C(N=[NH:4])=[CH:3]/C.NSC(O)[CH:1]=[O:2]
product: CC1=N[NH:4][C@@H:1]([C@@H](O)SN)[O:2][C@H:3]1C
bonds: formed C1–N4, O2–C3
barrier: 24.7 ± 0.8 kcal/mol

reactant: C/[CH:2]=[C:3](/C)N=N.O=CC(O)S[NH2:1]
product: C[C@H:2]([NH:1]S[C@H](O)C=O)[C@@H:3](C)N=N
bonds: broken N1–H4; formed N1–C2, H4–C3
barrier: 49.9 ± 0.8 kcal/mol